Lowest calculated barriers found (gas phase, no zero-point energy)

Reactant: C=C1O[C@]1(C)[C@@H](C)S
Product: C[C@@H](S)[C@]1(C)CC1=O
Barrier: 26.8 ± 2.1 kcal/mol
Reaction energy: -4.6 ± 0.6 kcal/mol

Reactant: C=C1O[C@]1(C)[C@@H](C)S
Product: CC(=O)[C@]1(C)S[C@@H]1C
Barrier: 43.9 ± 0.6 kcal/mol
Reaction energy: -32.9 ± 0.6 kcal/mol

Reactant: C=C1O[C@]1(C)[C@@H](C)S
Product: C=C(O)C(=C)C(C)S
Barrier: 50.9 ± 0.6 kcal/mol
Reaction energy: -16.8 ± 0.6 kcal/mol

Reactant: C=C1O[C@]1(C)[C@@H](C)S
Product: CC(=O)C1(C)[SH+][C-]1C
Barrier: 59.8 ± 0.6 kcal/mol
Reaction energy: 31.6 ± 0.6 kcal/mol